Calculated relative energies of isomers, kJ/mol (gas phase, electronic energies; best shapes found)

| isomer | energy |
|---|---|
| O/N=C/CC/C=C/F | 0 |
| C=CC(F)/[N+]([O-])=C/C | 32 ± 2 |
| C=CC(F)N(O)C=C | 51 ± 2 |

---

| isomer | energy |
|---|---|
| NC(=O)O[SiH2]C=O | 0 |
| O[SiH2]C1OC=NO1 | 219 ± 2 |
| O=CNO[SiH2]C=O | 251 ± 2 |
| N1O[C@H]2O[C@@H]1O[SiH2]2 | 269 ± 2 |
| NOC1OC=[O+][SiH-]1 | 394 ± 2 |
| ONC1OC=[SiH]O1 | 410 ± 2 |

---

| isomer | energy |
|---|---|
| CC/C(=C/O)C(=S)Cl | 0 |
| CC/C(C=O)=C(/S)Cl | 17 ± 2 |
| CC[C@]1(C=O)S[C@@H]1Cl | 20 ± 2 |
| CCC(C=O)C(=S)Cl | 20 ± 2 |
| C[C@H]1/C(=C(\S)Cl)[C@@H]1O | 153 ± 2 |

---

| isomer | energy |
|---|---|
| CC(C=O)SC(=N)N | 0 |
| CC1CON=C(N)S1 | 130 ± 2 |
| CC1CONC(=N)S1 | 155 ± 2 |
| C/C=C/ONC(N)=S | 161 ± 2 |
| C=C(C)S/C(N)=N\O | 168 ± 2 |
| C/C=C/O/N=C(/N)S | 190 ± 2 |
| CC(S)CON=C=N | 248 ± 2 |

---

| isomer | energy |
|---|---|
| O=C1CC[SiH]1O | 0 |
| CC[Si](O)=C=O | 54 ± 2 |
| O=CCC[SiH]=O | 58 ± 2 |
| CCC(=O)[SiH]=O | 75 ± 2 |
| O=[SiH]C1(O)CC1 | 136 ± 2 |

---

| isomer | energy |
|---|---|
| C[C@H](F)[C@H]1C=NC[C@@H]1CO | 0 |
| C=C1CO[C@@H](N)[C@@H]1[C@H](C)F | 14 ± 3 |
| C[C@H](F)[C@H]1CNC/C1=C\O | 24 ± 3 |
| CC(F)C1=C(CO)CNC1 | 40 ± 3 |
| C=C(CO)[C@H](C=N)[C@H](C)F | 58 ± 3 |
| C[C@H](F)[C@@H](C=N)[C@@]1(C)CO1 | 92 ± 3 |

---

| isomer | energy |
|---|---|
| CCC(=O)C(=O)C(O)O | 0 |
| C/C=C(\O)C(=O)C(O)O | 4 ± 2 |
| CCC(=O)[C@]1(O)O[C@H]1O | 51 ± 2 |
| CC[C@]1(O)O[C@H](O)C1=O | 60 ± 2 |

---

| isomer | energy |
|---|---|
| C=C(C)C(=O)NCCCF | 0 |
| C=C(C)C1(F)NCCCO1 | 34 ± 3 |
| C=C(C)/C(F)=N/CCCO | 76 ± 3 |
| C=C(C)/C(F)=N\CCCO | 87 ± 3 |

---

| isomer | energy |
|---|---|
| CN=C=C(C=O)CCN=S | 0 |
| CN=C=C(C=S)CCN=O | 99 ± 9 |
| CN=C=C1CCN2OC1S2 | 147 ± 9 |

---

| isomer | energy |
|---|---|
| C=C/C=N/CC(C=C)CF | 0 |
| C=C=CNCC(C=C)CF | 81 ± 3 |
| C=C=CN1C[C@H](CF)[C@H]1C | 91 ± 3 |